Calculated start, saddle point and product (gas phase, electronic energies; ±2 kJ/mol)

CN(O)[C@@]1(Cl)O[C@H]1N → CN(O)C(=O)C(N)Cl

Reactant (Å):
C 0.9 1.4 1.2
N -0.1 0.7 0.3
O -0.6 1.7 -0.5
C 0.6 -0.2 -0.5
Cl 1.8 0.5 -1.6
O 0.9 -1.4 0.1
C -0.2 -1.4 -0.9
N -1.5 -1.6 -0.5
H 1.6 2.0 0.7
H 1.4 0.6 1.8
H 0.3 2.0 1.9
H -1.6 1.5 -0.5
H 0.1 -1.9 -1.8
H -1.6 -1.2 0.4
H -1.7 -2.6 -0.4

Transition state (Å), 38 kJ/mol above it:
C 0.9 1.3 1.3
N -0.0 0.5 0.5
O -0.7 1.4 -0.4
C 0.7 -0.5 -0.2
Cl 1.7 0.4 -1.7
O 1.4 -1.3 0.4
C -0.2 -1.4 -1.0
N -1.5 -1.5 -0.8
H 1.5 1.9 0.7
H 1.5 0.6 1.9
H 0.3 2.0 2.0
H -1.5 1.7 0.1
H 0.3 -2.0 -1.8
H -1.9 -0.9 -0.1
H -2.0 -2.3 -1.2

Product (Å), at -111 kJ/mol:
C 0.9 1.1 1.7
N 0.1 0.4 0.8
O -0.7 1.3 0.0
C 0.6 -0.7 0.1
Cl 0.8 -0.0 -2.5
O 1.6 -1.3 0.6
C -0.0 -1.1 -1.2
N -1.4 -1.1 -1.3
H 1.5 1.9 1.2
H 1.5 0.4 2.2
H 0.2 1.6 2.4
H -1.5 1.3 0.5
H 0.4 -2.1 -1.4
H -1.8 -0.2 -1.3
H -1.7 -1.6 -2.1

Changing bonds at start, saddle and product (Å; atoms numbered as listed): C4–Cl5 1.77, 2.04, 2.68; O6–C7 1.48, 2.16, 2.37; Cl5–C7 2.79, 2.69, 1.84


Cl[C@@H]1OC2=C[C@H]1CO2 → O=C1OC[C@H]2[C@H](Cl)[C@@H]12 ([1,3] shift of a group)

Reactant (Å):
Cl 1.7 -1.3 1.7
C 1.2 -0.3 0.3
O 1.1 1.1 0.7
C -0.2 1.4 0.5
C -0.9 0.2 1.0
C -0.3 -0.6 -0.0
C -0.6 0.2 -1.3
O -0.6 1.6 -0.8
H 1.9 -0.4 -0.4
H -1.0 -0.0 2.1
H -0.5 -1.7 -0.1
H 0.2 0.1 -2.1
H -1.6 0.0 -1.7

Transition state (Å), 73 kJ/mol above it:
Cl 1.8 -1.4 1.6
C 1.2 -0.5 0.3
O 1.0 1.4 0.9
C -0.2 1.4 0.5
C -0.9 0.3 1.0
C -0.3 -0.6 -0.0
C -0.6 0.2 -1.3
O -0.5 1.6 -0.8
H 1.9 -0.4 -0.5
H -1.0 -0.0 2.1
H -0.6 -1.7 -0.1
H 0.2 0.1 -2.1
H -1.6 0.0 -1.7

Product (Å), at -410 kJ/mol:
Cl 1.4 -2.2 1.4
C 1.0 -0.8 0.4
O 0.4 2.6 1.0
C 0.1 1.5 0.4
C -0.0 0.2 1.0
C -0.4 -0.7 -0.1
C -0.6 0.2 -1.3
O -0.1 1.5 -0.9
H 1.8 -0.5 -0.2
H -0.3 0.1 2.0
H -1.1 -1.5 0.0
H -0.0 -0.1 -2.2
H -1.6 0.3 -1.6

Bond lengths, start to saddle to product (Å; atoms in order): C2–O3 1.44, 1.98, 3.48; C2–C5 2.29, 2.39, 1.51


CC(C)=CC1CCC1 → C=C(C)/C=C/CCC

Reactant (Å):
C 0.3 -0.6 -0.1
C 1.4 -0.7 0.7
C 1.8 0.4 1.7
C -0.6 0.5 -0.3
C -0.9 1.1 -1.7
C -2.4 1.3 -1.3
C -2.1 0.3 -0.1
C 2.2 -1.9 0.7
H 0.1 -1.5 -0.8
H 2.8 0.6 1.5
H 1.7 -0.0 2.7
H 1.2 1.3 1.6
H -0.4 1.4 0.3
H -0.9 0.2 -2.4
H -0.4 1.9 -2.1
H -2.5 2.3 -0.9
H -3.2 1.1 -2.0
H -2.4 -0.8 -0.5
H -2.6 0.4 0.8
H 1.8 -2.7 0.0
H 3.2 -1.7 0.5
H 2.2 -2.4 1.7

Transition state (Å), 262 kJ/mol above it:
C 1.0 -0.4 -0.8
C 1.4 -0.7 0.5
C 1.0 0.1 1.6
C 0.3 0.7 -1.0
C -0.9 0.9 -1.9
C -1.9 1.4 -0.8
C -1.5 0.5 0.4
C 1.9 -2.1 0.9
H 0.9 -1.2 -1.5
H 1.2 1.2 1.5
H 1.1 -0.2 2.6
H -0.3 0.4 1.2
H 0.5 1.6 -0.4
H -1.2 -0.0 -2.3
H -0.8 1.7 -2.7
H -1.7 2.4 -0.6
H -3.0 1.3 -1.1
H -1.7 -0.5 0.2
H -2.1 0.8 1.3
H 1.8 -2.8 0.0
H 3.0 -2.1 1.1
H 1.4 -2.5 1.7

Product (Å), at -20 kJ/mol:
C 0.7 -0.6 -0.2
C 1.8 -0.7 0.7
C 2.1 0.3 1.6
C 0.2 0.5 -0.7
C -1.0 0.6 -1.6
C -2.1 1.4 -0.9
C -2.7 0.6 0.3
C 2.7 -1.9 0.6
H 0.2 -1.5 -0.4
H 1.5 1.1 1.8
H 3.0 0.2 2.3
H -1.9 0.4 1.0
H 0.7 1.5 -0.5
H -1.3 -0.4 -1.9
H -0.7 1.1 -2.5
H -1.8 2.3 -0.6
H -2.9 1.5 -1.6
H -3.1 -0.4 -0.0
H -3.5 1.1 0.8
H 3.1 -2.0 -0.4
H 3.5 -1.9 1.3
H 2.1 -2.8 0.8

Bond lengths, start to saddle to product (Å; atoms in order): C3–H12 1.09, 1.33, 4.11; C4–C7 1.55, 2.28, 3.09; C7–H12 3.91, 1.51, 1.09